Computed reactions, easiest found (gas phase, electronic energies; relative to separate molecules)

C=CC=C.CC(=O)/C=C\CN
1. CC(=O)[C@@H]1CC=CC[C@@H]1CN; activation energy 21.7 ± 0.8 kcal/mol   ΔE -44.0 ± 0.8 kcal/mol  ([4+2] cycloaddition)
2. C=CCCOC(=C)/C=C\CN; activation energy 48.2 ± 0.8 kcal/mol   ΔE -0.8 ± 0.8 kcal/mol  (addition)


C=CC(=O)Cc1ccc(Cl)cc1.C=CC=C
1. O=C(Cc1ccc(Cl)cc1)C1CC=CCC1; activation energy 15.2 ± 1.1 kcal/mol   ΔE -43.8 ± 1.1 kcal/mol  ([4+2] cycloaddition)
2. C=CC1(Cc2ccc(Cl)cc2)CC=CCO1; activation energy 29.0 ± 1.1 kcal/mol   ΔE -19.9 ± 1.1 kcal/mol  ([4+2] cycloaddition)
3. C=C=CC[C@@H]1C=C(CC(=O)C=C)C=C[C@H]1Cl; activation energy 64.2 ± 1.1 kcal/mol   ΔE +21.8 ± 1.1 kcal/mol  (addition)


C=CC=C.CC(=O)/C=C/S(C)=O
1. C/C=C\C/C(=C\S(C)=O)C(C)=O; activation energy 38.4 ± 0.9 kcal/mol   ΔE -22.9 ± 0.8 kcal/mol  (addition)


C=CC(=O)CC(=O)OC.C=CC=C
1. COC(=O)CC(=O)C1CC=CCC1; activation energy 17.3 ± 0.5 kcal/mol   ΔE -43.2 ± 0.5 kcal/mol  ([4+2] cycloaddition)
2. C=C/C(=C\C(=O)OC)OC(C)C=C; activation energy 35.0 ± 0.5 kcal/mol   ΔE -9.7 ± 0.5 kcal/mol  (addition)
3. C=CC(=O)C(C/C=C\C)C(=O)OC; activation energy 52.7 ± 2.1 kcal/mol   ΔE -22.5 ± 0.5 kcal/mol  (addition)


C=CC(=O)CNC(C)=O.C=CC=C
1. CC(=O)NCC(=O)C1CC=CCC1; activation energy 18.6 ± 0.9 kcal/mol   ΔE -43.3 ± 0.9 kcal/mol  ([4+2] cycloaddition)
2. C=C=CCC(O)(C=C)CNC(C)=O; activation energy 44.6 ± 0.9 kcal/mol   ΔE +1.4 ± 0.9 kcal/mol  (addition)


C=C/C=C/OC.C=CC(C)=O
1. C=C[C@@]1(C)CC=C[C@H](OC)O1; activation energy 24.5 ± 0.4 kcal/mol   ΔE -21.2 ± 0.4 kcal/mol  ([4+2] cycloaddition)
2. C=C=C[C@@H](OC)O[C@H](C)C=C; activation energy 53.0 ± 0.4 kcal/mol   ΔE +12.8 ± 0.4 kcal/mol  (addition)
3. C=C=C(C)OC(C=C)COC; activation energy 62.0 ± 0.4 kcal/mol   ΔE +18.0 ± 0.4 kcal/mol  (addition)